Lowest calculated barriers found (electronic energies, gas phase; relative to separate molecules; products apart, ions in contact; closed-shell steps only; from a machine-learned potential)

reaction, reaction energy, barrier (kJ/mol)
CC1NC1(F)F.Clc1cc(Cl)sn1>>CC1N(c2cc(Cl)sn2)C1(F)F.Cl,-31 ± 4,178 ± 4
CC1NC1(F)F.Clc1cc(Cl)sn1>>C[C@H]1N([C@]2(Cl)C=C(Cl)NS2)C1(F)F,49 ± 4,250 ± 4
CC1NC1(F)F.Clc1cc(Cl)sn1>>C[C@H]1N([C@H]2C(Cl)=NS[C@@H]2Cl)C1(F)F,1 ± 4,297 ± 4
CC1NC1(F)F.Clc1cc(Cl)sn1>>CC(c1c(Cl)nsc1Cl)C(N)(F)F,-193 ± 4,305 ± 4
CC1NC1(F)F.Clc1cc(Cl)sn1>>FC1(F)N[C@H]1C[C@]1(Cl)C=C(Cl)NS1,17 ± 4,329 ± 9
C=CC[C@@H]1CC[C@@H](CCO)CC1>>C=CC.OCCC1CC=CCC1,94 ± 2,295 ± 3
CCC1CCCCC1>>C/C=C/CCCCC,79 ± 1,481 ± 1
CCC1CCCCC1>>C/C=C\CCCCC,86 ± 1,500 ± 1
BCCC(=C=C=C)CS>>BCCC1(C#CC)CS1,-52 ± 3,180 ± 3
BCCC(=C=C=C)CS>>B[C@H]1C[C@]1(C#CC)CS,-38 ± 3,231 ± 3
BCCC(=C=C=C)CS>>BC/C=C(/C#CC)CS,-55 ± 3,255 ± 3
BCCC(=C=C=C)CS>>BCC/C(C#CC)=C/S,-82 ± 3,260 ± 3
BCCC(=C=C=C)CS>>BCCC1CSC1=C=C,-40 ± 3,322 ± 3
BCCC(=C=C=C)CS>>BCC/C(C)=C1/SC1=C,-50 ± 3,336 ± 9
COC/C=C(\[O-])CC#N>>C=C/C([O-])=C/C#N.CO,-22 ± 3,151 ± 3
COC/C=C(\[O-])CC#N>>COC/C=C(\O)[CH-]C#N,51 ± 3,174 ± 3
CC(C)(C)[OH+]/C=C/Cl>>CC(C)(C)/[O+]=C/CCl,-67 ± 2,209 ± 2
CC(C)(C)[OH+]/C=C/Cl>>C.CC(C)=[O+]/C=C/Cl,13 ± 2,235 ± 2
CC(C)(C)[OH+]/C=C/Cl>>C#CCl.CC(C)(C)[OH2+],87 ± 2,253 ± 2